Easiest reactions found, calculated (gas phase, no zero-point energy; relative to separate molecules; products apart, ions in contact; closed-shell steps only)

product, barrier, reaction energy (kJ/mol)

From CNC(=S)C(ON)=C(Cl)Cl
C/N=C(/S)C(ON)=C(Cl)Cl	163 ± 3	57 ± 3  ([1,3] hydrogen shift)
CNC(S)=C=C(Cl)Cl.N=O	278 ± 3	227 ± 3
CN=C=S.NOC=C(Cl)Cl	302 ± 3	68 ± 3

* * *

From C#CCCNO.N=C1NCCO1
C=C(CCNO)NC1=NCCO1	117 ± 4	-153 ± 4  (addition)
C#CCCN(O)C1(N)NCCO1	150 ± 4	-43 ± 4  (addition)
NC1(C=C=CCNO)NCCO1	166 ± 4	-31 ± 4  (addition)

* * *

From C#CC(/C=C(/C)S)NC
C=C1[C@H](C(C)=S)[C@H]1NC	151 ± 3	-4 ± 3
C#C.CN/C=C\C(C)=S	158 ± 3	22 ± 3  (loss of acetylene)
C#C.C/N=C/C=C(/C)S	280 ± 3	55 ± 3  (loss of acetylene)
C#C/C=C/C(=C)S.CN	300 ± 3	64 ± 3  (loss of methylamine)

* * *

From C=C(O)[C@](C)(CS)[C@@H](N)NC
C=C(O)C(C)(/C=N/C)CS.N	230 ± 3	37 ± 3  (loss of ammonia)
C=C(O)[C@@H](C)[C@@H](N)NC.C=S	328 ± 3	99 ± 3

* * *

From C[C@@H](N)N[C@@H](C)[C@H](C)O
C=CC(C)O.CC(N)N	287 ± 3	91 ± 3
C=CN.C[C@H](N)[C@H](C)O	313 ± 3	73 ± 3

* * *

From CC1C=CNO1.FC1=C2CN2C=C1
CC1C=C[N-]O1.FC1=CC=[N+]2CC12	56 ± 9	-9 ± 9  (hydrogen transfer between molecules)
CC1C=C[N-]O1.FC1=CC[N+]2=C1C2	141 ± 9	74 ± 9  (hydrogen transfer between molecules)
C[C@H]1ON=C[C@@H]1[C@@H]1CC(F)=C2CN21	158 ± 4	-113 ± 4  (addition)
C[C@H]1C=CN([C@@H]2CC(F)=C3CN32)O1	241 ± 4	-42 ± 4  (addition)

* * *

From N#Cc1ccc(C(O)/C=C/C=O)cc1
C=CC=O.N#Cc1ccc(C=O)cc1	388 ± 4	55 ± 4

* * *

From CC1(C2=[S+][BH2-]2)CC1
CC1(C2BS2)CC1	118 ± 2	-64 ± 2  ([1,2] hydrogen shift)
BCCC(C)=C=S	134 ± 2	26 ± 2
CC1([BH2-]C#[S+])CC1	147 ± 2	71 ± 2
BC1=C(C)CCS1	183 ± 9	-86 ± 2
CC1(C2=[BH-][SH+]2)CC1	216 ± 2	64 ± 2  ([1,3] hydrogen shift)